Computed activation energies (gas phase, no zero-point energy; relative to separate molecules; closed-shell steps only; machine-learned potential)

Start: CC1=NC(O)C=CC1

| product | barrier (kcal/mol) | kind |
|---|---|---|
| CC(=N)C/C=C\C=O | 43.6 ± 0.6 |  |
| Cc1ccccn1.O | 47.3 ± 0.6 | loss of water |
| C=C/C=C/O.CC#N | 49.7 ± 0.6 | retro-[4+2] cycloaddition |
| C[C@@H]1C=C[C@@H]2[C@@H](O)N12 | 66.7 ± 0.6 |  |
| C=C1CC=CC=N1.O | 75.8 ± 0.6 | loss of water |
| C=CC/C(C)=N\C=O | 83.0 ± 0.6 |  |
| CC1=NC(O)=CCC1 | 110.4 ± 2.1 | [1,3] hydrogen shift |

Start: N=Cc1ccc(N)cc1.O=[O+][O-]

| product | barrier (kcal/mol) | kind |
|---|---|---|
| N=CC1=C[C@@H]2OOO[C@]2(N)C=C1 | 7.4 ± 0.8 | [3+2] cycloaddition |
| N=CC1=CC=C(N)[C@@H]2OOO[C@H]12 | 11.1 ± 2.2 | cycloaddition |

Start: C=CC(=C)OC.N=CBr

| product | barrier (kcal/mol) | kind |
|---|---|---|
| COC1=CCNC(Br)C1 | 25.8 ± 0.6 | [4+2] cycloaddition |
| Br.C=C/C(=C\C=N)OC | 32.3 ± 0.6 |  |
| CO/C(C)=C/CC(=N)Br | 39.6 ± 0.6 | addition |
| C/C=C(/CC(=N)Br)OC | 63.9 ± 0.6 | addition |

Start: Cl.N=CC1CO1

| product | barrier (kcal/mol) | kind |
|---|---|---|
| N[C@@H](Cl)[C@@H]1CO1 | 8.4 ± 0.4 | addition |
| OC/C=C\NCl | 52.0 ± 2.1 |  |
| COC(Cl)C=N | 55.4 ± 0.4 |  |
| CCl.N=CC=O | 58.1 ± 0.4 |  |

Start: CS(=O)(=O)C=N.[SiH4]

| product | barrier (kcal/mol) | kind |
|---|---|---|
| CS(=O)([O-])=C[NH2+][SiH3] | 40.0 ± 0.5 | addition |
| C[SH](=O)(C=N)O[SiH3] | 44.5 ± 0.5 | addition |
| CS(=O)(=O)CN[SiH3] | 47.3 ± 0.5 | addition |
| CS(=O)(=CN)O[SiH3] | 47.8 ± 0.5 | addition |

Start: BO.CC(=O)C=N

| product | barrier (kcal/mol) | kind |
|---|---|---|
| CC(C=N)OBO | 15.0 ± 0.5 | addition |
| C/C(=C/N)OBO | 20.8 ± 0.6 | addition |
| BOC(C)(O)C=N | 40.2 ± 0.5 | addition |
| CC(=O)C(=N)BO.[H][H] | 45.8 ± 0.5 |  |

Start: CNC#C/N=C\OC

| product | barrier (kcal/mol) | kind |
|---|---|---|
| C[NH+]=C=C(C)/N=C\[O-] | 52.6 ± 0.6 | [1,4] shift of a group |
| CN[C]C1COC=N1 | 53.9 ± 0.6 |  |

Start: C=C(C)C(C)(CC)C(=C)CC

| product | barrier (kcal/mol) | kind |
|---|---|---|
| C=C1C[C@@](C)(CC)[C@]1(C)CC | 62.1 ± 2.0 |  |
| CCC1=CC[C@@H](C)[C@@]1(C)CC | 105.8 ± 0.5 |  |